Calculated reactions, lowest barriers found (electronic energies, gas phase; reactants and products apart; closed-shell steps only; from a machine-learned potential)

From S=C1[C@H]2CCN[C@@H]1NC2
* N=CCC1CNC=C1S, barrier 46 ± 1 kcal/mol; ΔE 5 ± 1 kcal/mol
* C=NC1NCCC=C1S, barrier 53 ± 1 kcal/mol; ΔE 11 ± 1 kcal/mol
* NCCC1CN=CC1=S, barrier 54 ± 1 kcal/mol; ΔE 1 ± 1 kcal/mol
* NCC1CCN=CC1=S, barrier 56 ± 1 kcal/mol; ΔE 2 ± 1 kcal/mol
* N=CCC1C[NH2+]C=C1[S-], barrier 58 ± 1 kcal/mol; ΔE 29 ± 1 kcal/mol
* [S-][C@H]1[C@@H]2C=[NH+][C@H]1NCC2, barrier 61 ± 1 kcal/mol; ΔE 27 ± 1 kcal/mol  (hydrogen shift)
* SC1=C2CCNC1NC2, barrier 75 ± 1 kcal/mol; ΔE 47 ± 1 kcal/mol  ([1,3] hydrogen shift)
* SC1=C2NCCC1CN2, barrier 77 ± 1 kcal/mol; ΔE 46 ± 1 kcal/mol  ([1,3] hydrogen shift)


From CC1C=CC1=S.O=C(O)C1=NC1
* C[C@H]1[C@@H]2[C@H]([N+]3=C(C(=O)O)C3)[C@@]21[S-], barrier 30 ± 1 kcal/mol; ΔE 29 ± 2 kcal/mol
* C[C@H]1C2=C[C@H]1[C@]1(C(=O)O)CN1S2, barrier 31 ± 1 kcal/mol; ΔE 11 ± 1 kcal/mol  ([4+2] cycloaddition)
* C[C@H]1C(=S)C[C@@H]1N1C=C1C(=O)O, barrier 33 ± 1 kcal/mol; ΔE 5 ± 1 kcal/mol  (addition)
* C[C@H]1C[C@H](OC(=O)C2=NC2)C1=S, barrier 39 ± 1 kcal/mol; ΔE -16 ± 1 kcal/mol  (addition)
* CC1=CC(C(O)(O)C2=NC2)C1=S, barrier 41 ± 1 kcal/mol; ΔE -11 ± 1 kcal/mol  (addition)


From COCC(C)(C)CC(C)N
* C.COCC(C)(C)CC=N, barrier 85 ± 2 kcal/mol; ΔE 14 ± 1 kcal/mol  (loss of methane)
* C=O.CC(N)CC(C)(C)C, barrier 89 ± 1 kcal/mol; ΔE 9 ± 1 kcal/mol  (loss of formaldehyde)
* CC=N.COCC(C)(C)C, barrier 101 ± 1 kcal/mol; ΔE 15 ± 1 kcal/mol
* C.COCC(C)(C)/C=C/N, barrier 108 ± 1 kcal/mol; ΔE 16 ± 1 kcal/mol  (loss of methane)


From CC(C)(N)CCCO
* C=CCC(C)(C)N.O, barrier 73 ± 1 kcal/mol; ΔE 12 ± 1 kcal/mol  (loss of water)
* CC(C)=CCCO.N, barrier 76 ± 1 kcal/mol; ΔE 15 ± 1 kcal/mol  (loss of ammonia)
* C=O.CCC(C)(C)N, barrier 94 ± 1 kcal/mol; ΔE 20 ± 1 kcal/mol  (loss of formaldehyde)
* CC(C)=N.CCCO, barrier 101 ± 1 kcal/mol; ΔE 16 ± 1 kcal/mol
* C.CC(=N)CCCO, barrier 101 ± 1 kcal/mol; ΔE 12 ± 1 kcal/mol  (loss of methane)


From CC[C@H](SC)[C@@](O)(Cl)CC
* CCC(=O)C(CC)SC.Cl, barrier 33 ± 1 kcal/mol; ΔE 6 ± 1 kcal/mol  (loss of hydrogen chloride)
* C/C=C(\Cl)C(CC)SC.O, barrier 81 ± 1 kcal/mol; ΔE 16 ± 1 kcal/mol  (loss of water)
* CCC(=O)Cl.CCCSC, barrier 84 ± 1 kcal/mol; ΔE 8 ± 1 kcal/mol


From C=C=C(CC)C(=N)N(C)C
* C=C/C(CC)=C(/[NH-])[N+](=C)C, barrier 44 ± 1 kcal/mol; ΔE 28 ± 1 kcal/mol  ([1,5] hydrogen shift)
* C=C.C=C=C=C(N)N(C)C, barrier 72 ± 2 kcal/mol; ΔE 42 ± 1 kcal/mol  (loss of ethylene)
* CCC1=CCN=C1N(C)C, barrier 106 ± 1 kcal/mol; ΔE -28 ± 1 kcal/mol